Isomers by computed energy, kcal/mol (gas phase, electronic energies; best shapes found; ±0.6 kcal/mol)

| isomer | energy |
|---|---|
| C=C1CC(C)P(=C)(CCN)O1 | 0.0 |
| C=C1CC(C)P(CCN)CO1 | 1.6 |
| C=C=CC(C)P(CO)CCN | 28.4 |

| isomer | energy |
|---|---|
| C=NC1=CC(=[OH+])C1 | 0.0 |
| C#CC/C=N\C=[OH+] | 15.5 |
| C#CCC#[N+]CO | 23.9 |
| C#CC=C=NC[OH2+] | 59.4 |

| isomer | energy |
|---|---|
| C=CSC(=O)C(S)=C=CBr | 0.0 |
| O=C=C1SC1(CBr)CC=S | 5.6 |
| C=CSC(=O)C1=C(CBr)S1 | 15.3 |
| O=C(CC=S)C1=C(CBr)S1 | 19.6 |
| [O-]C1=C2SC2(CBr)CC=[S+]1 | 27.3 |

| isomer | energy |
|---|---|
| C=C1[C@@H]2CC[C@@]1(F)CC2 | 0.0 |
| FC1=CC[C@H]2C[C@@H]2CC1 | 26.9 |
| C=C(F)CCC1CC1=C | 42.9 |

| isomer | energy |
|---|---|
| C=C(NC=O)C(N)Cl | 0.0 |
| N[C@H]1C[C@@]1(Cl)NC=O | 13.3 |
| N[C@H]1C[C@@]1(Cl)/N=C/O | 23.3 |

| isomer | energy |
|---|---|
| O=C[C@H](O)[C@@H](O)c1cccs1 | 0.0 |
| O[C@H]1[C@@H](O)O[C@H]1c1cccs1 | 11.0 |
| O[C@@H](c1cccs1)[C@H]1O[C@H]1O | 19.4 |

| isomer | energy |
|---|---|
| C/C(Br)=C(O)\C=C\Br | 0.0 |
| C=C(Br)/C(O)=C\CBr | 4.4 |
| C[C@]1(Br)C(O)=C[C@@H]1Br | 4.7 |

| isomer | energy |
|---|---|
| CSC(=O)OCO | 0.0 |
| COC(=O)SCO | 6.1 |
| COC(=S)OCO | 16.5 |
| COC1(S)OCO1 | 42.3 |

| isomer | energy |
|---|---|
| CC(=O)CC1C[NH+]1[B-](F)(F)F | 0.0 |
| CC(=O)CC(F)CNB(F)F | 8.0 |
| CC(=O)CC(CF)NB(F)F | 9.6 |

| isomer | energy |
|---|---|
| CC(=O)O/N=C/O | 0.0 |
| CC(=O)/C(O)=N\O | 7.0 |
| CC(=O)C(O)N=O | 25.7 |
| CC(O)(C=O)N=O | 29.0 |
| C=C(O)C(O)N=O | 37.0 |